Retro-[2+2] cycloaddition: 6 computed examples (electronic energies, gas phase; closed-shell steps only)

barrier in kJ/mol
C[C@@]1(N)C[C@@](C)(F)O1 → C=C(C)N.CC(=O)F: 117 ± 2
CC#CCC1NCO1 → C=O.CC#CCC=N: 189 ± 2
NCC1NN=C1C=O → N#CC=O.N=CCN: 227 ± 2
C=C/N=C1/SC[C@@]1(C)[C@@H](C)Cl → C=C(C)C(C)Cl.C=CN=C=S: 255 ± 3
C=C1OCP1CCN → C=C=PCCN.C=O: 273 ± 9
C=C1OCC1(C)C → C=C=C(C)C.C=O: 331 ± 1